Dissociation, calculated reaction energy (electronic energies, gas phase; products in contact; closed-shell steps only; machine-learned potential)

(reaction energy; eV)
[O-]/C=C\C(F)F>>O=C/C=C/F.[F-]  0.86 ± 0.02
C#CC/C=C/[O-]>>C=CC=O.[C-]#C  1.16 ± 0.01
[O-]/C=C\C(F)(F)F>>O=CC=C(F)F.[F-]  1.02 ± 0.02
CN/C(N)=C(\N)C(C)(S)Cl>>C/[NH+]=C(N)/C(N)=C(\C)S.[Cl-]  -0.56 ± 0.03
CC(N)(F)NN>>C/C(N)=[NH+]\N.[F-]  1.08 ± 0.02
C=CP(N(C)OC)C1(Cl)CS1>>C=CP(#[N+]C)C1(Cl)CS1.C[O-]  2.10 ± 0.09